Calculated reaction energies (electronic energies, gas phase; reactants and products apart; closed-shell steps only; machine-learned potential)

reactant: C[CH:2]1C[NH:1]1.[FH:3]
product: C[CH:2](C[NH2:1])[F:3]
bonds: broken N1–C2, F3–H4; formed N1–H4, C2–F3
reaction energy: -110 ± 1 kJ/mol

reactant: C[CH:2]1N[CH2:1]1.[FH:3]
product: C[CH2:2]N[CH2:1][F:3]
bonds: broken C1–C2, F3–H4; formed C1–F3, C2–H4
reaction energy: -97 ± 1 kJ/mol

reactant: C[C:2]1(CC#N)C[OH+:1]1
product: C[C+:2](CC#N)C[OH:1]
bonds: broken O1–C2
reaction energy: 20 ± 2 kJ/mol

reactant: CC1(CC#[N:2])C[OH+:1]1
product: CC1(CC#[NH+:2])C[O:1]1
bonds: broken O1–H3; formed N2–H3
reaction energy: -4 ± 2 kJ/mol

reactant: CC1(CC#[N:3])[CH2:1][OH+:2]1
product: CC1([OH:2])CC#[N+:3][CH2:1]1
bonds: broken C1–O2; formed C1–N3
reaction energy: 77 ± 2 kJ/mol

reactant: N#CC[C:3]1([CH3:4])[CH2:1][OH+:2]1
product: N#CC[C:3]([CH2:1][CH3:4])=[OH+:2]
bonds: broken C1–O2, C3–C4; formed C1–C4
reaction energy: -87 ± 2 kJ/mol

reactant: C[C:1]1=C([C:2](=O)[N:3]=[NH:4])C(=O)CN1
product: C[CH:1]1NCC(=O)C1=[C:2]=O.[N:3]#[N:4]
bonds: broken C2–N3, N4–H5; formed C1–H5
reaction energy: -145 ± 3 kJ/mol

reactant: CC1=C([C:1](=O)[N:2]=[NH:3])C(=O)CN1
product: CC1=C([CH:1]=O)C(=O)CN1.[N:2]#[N:3]
bonds: broken C1–N2, N3–H4; formed C1–H4
reaction energy: -207 ± 3 kJ/mol

reactant: CC1=C(C(=O)N=N)C(=[O:1])[CH2:2][NH:3]1
product: CC(/C(C(=O)N=N)=C1/[O:1][CH2:2]1)=[NH:3]
bonds: broken C2–N3; formed O1–C2
reaction energy: 226 ± 3 kJ/mol

reactant: CC1=C(C(=O)N=N)[C:1](=O)[CH2:2][NH:3]1
product: C/C(C(C(=O)N=N)=[C:1]=O)=[N:3]/[CH3:2]
bonds: broken C1–C2, N3–H4; formed C2–H4
reaction energy: 108 ± 3 kJ/mol

reactant: CC1=C(C(=O)N=N)[C:1](=[O:2])C[NH:3]1
product: CC1=C(C(=O)N=N)[C:1]2([OH:2])C[N:3]12
bonds: broken N3–H4; formed C1–N3, O2–H4
reaction energy: 264 ± 3 kJ/mol

reactant: CC1=C(C(=O)N=N)C(=[O:1])C[NH:2]1
product: CC1=[N:2]CC([OH:1])=C1C(=O)N=N
bonds: broken N2–H3; formed O1–H3
reaction energy: 18 ± 3 kJ/mol

reactant: [BrH:3].c1cc(CC2CN2)[cH:2][cH:1]c1
product: C1=C[CH2:1][C@@H:2]([Br:3])C(C[C@H]2CN2)=C1
bonds: broken Br3–H4; formed C1–H4, C2–Br3
reaction energy: 48 ± 3 kJ/mol

reactant: [BrH:3].c1cc[cH:2][c:1](CC2CN2)c1
product: C1=C[C@@H:1](C[C@H]2CN2)[C@H:2]([Br:3])C=C1
bonds: broken Br3–H4; formed C1–H4, C2–Br3
reaction energy: 58 ± 3 kJ/mol

reactant: S=[C:1]=C1C[CH:2]2[O:3][N:4]12
product: S=[C:1]1C(C[CH:2]=[O:3])=[N:4]1
bonds: broken C2–N4, O3–N4; formed C1–N4
reaction energy: -203 ± 2 kJ/mol

reactant: S=C=C1CC2[O:1][N:2]12
product: [S+]#CC1=[N:2]C([O-:1])C1
bonds: broken O1–N2
reaction energy: 41 ± 9 kJ/mol

reactant: C1[CH2:1][NH:2]1.C[NH:3]C
product: C[N:3](C)[CH2:1]C[NH2:2]
bonds: broken C1–N2, N3–H4; formed C1–N3, N2–H4
reaction energy: -139 ± 2 kJ/mol

reactant: C1[NH:1][CH2:2]1.CNC
product: C1[N:1]=[CH:2]1.CNC.[H:3][H:4]
bonds: broken N1–H3, C2–H4; formed H3–H4
reaction energy: 177 ± 2 kJ/mol

reactant: C=C/C(=C/C=[CH2:1])[OH:2]
product: C=CC(/C=C\[CH3:1])=[O:2]
bonds: broken O2–H3; formed C1–H3
reaction energy: -21 ± 1 kJ/mol

reactant: C=C/[CH:1]=C(\O)C=[CH2:2]
product: C=C[CH:1]1C(O)=C[CH2:2]1
bonds: formed C1–C2
reaction energy: 56 ± 1 kJ/mol

reactant: C=C/[C:2](O)=C/C=[CH2:1]
product: C=C[C:2]1(O)C=C[CH2:1]1
bonds: formed C1–C2
reaction energy: 75 ± 1 kJ/mol

reactant: CC[CH:3]=[C:4]=N.N[CH:2](C#[N:1])NO
product: CC[CH2:3][C:4](=N)[N:1]=C=[C:2](N)NO
bonds: broken C2–H5; formed N1–C4, H5–C3
reaction energy: -14 ± 3 kJ/mol

reactant: CCC=[C:2]=[NH:3].N#CC(N)[NH:1]O
product: CC/C=[C:2](\[N:1](O)C(N)C#N)[NH2:3]
bonds: broken N1–H4; formed N1–C2, H4–N3
reaction energy: -112 ± 3 kJ/mol